Isomers, calculated energies in kcal/mol (gas phase, electronic energies; best shapes found; machine-learned potential, ±0.6 kcal/mol)

CC(=O)CC(=O)OS < C=C(O)CC(=O)OS < C=C1CC(O)(OS)O1 < C=C(O)C/C(O)=[O+]\[S-]
0.0, 9.1, 31.2, 37.3

CCCC(=N)CC(C)F < CCC/C(N)=C/C(C)F < CC/C=C(/N)CC(C)F
0.0, 2.9, 3.6

CC(=O)CC(=O)SCF < CC(=O)/C=C(\O)SCF < C/C(O)=C\C(=O)SCF < CC(=O)CC(=S)OCF < C=C(O)CC(=O)SCF < C=C1CC(O)(SCF)O1
0.0, 2.5, 4.0, 7.6, 10.7, 30.8

CC(C)(C)[Br+]CCN < C[Br+]C(C)(C)CCN < CC(C)C[Br+]CCN
0.0, 0.9, 6.8

CO[C@@]1(C)S[C@@]1(O)C(=S)Cl < C=C(OC)C(O)(S)C(=S)Cl < C=C(OC)[C@@]1(O)S[C@@]1(S)Cl
0.0, 3.7, 6.1

CSC(=O)CC(F)F < CSC(=O)C(F)CF < COC(=S)CC(F)F < CS/C(O)=C\C(F)F
0.0, 10.9, 13.6, 20.4